Isomers by computed energy, kJ/mol (gas phase, electronic energies; best shapes found)

C/C(N)=C(/C=O)C(O)CC=N < C/C(N)=C(/C=O)C(O)/C=C\N < C/C(N)=C1/[C@H](O)NC=C[C@@H]1O < C=C(N)/C(=C/O)C(O)CC=N
0, 2 ± 3, 3 ± 3, 41 ± 3

CC[C@@H]1C[C@@H](C=O)[C@H](C)C1=O < CCC1CC(CO)=C(C)C1=O < CC[C@@H]1C[C@]2(CO2)[C@H](C)C1=O
0, 10 ± 2, 84 ± 2

C/C(=[NH+]\CN)P(C)C < CNC/[NH+]=C/P(C)C < C=C(NC[NH3+])P(C)C < CP(C)C1(C)NC[NH2+]1
0, 55 ± 2, 56 ± 2, 106 ± 2

C=C=CC1=COCO1 < C=C1C=C2OCOC12 < CC1=CC2=C1OCO2
0, 53 ± 1, 177 ± 1

FC/C=C/C=C\[SiH3] < FC[C@@H]1[C@H]2[C@@H]([SiH3])[C@@H]12 < FCC1C=C1C[SiH3]
0, 121 ± 2, 123 ± 2

CC1=C[C@@H](C)S[C@H]1N < C/C(=C\N)[C@@H]1S[C@@H]1C < C/C(C=N)=C/C(C)S < C/C=C\C(C)=C(\N)S < C/C(=C\N)C(C)C=S < C/C=C/C(C)(N)C=S
0, 62 ± 2, 67 ± 2, 75 ± 2, 80 ± 2, 90 ± 2

FC1=C(S)CCS1 < FC(=S)C1CCS1 < F/C(S)=C1/CCS1
0, 32 ± 2, 58 ± 2

C[C@@H]1O[C@@]2(C[C@@H]1F)SC2=S < C=CC(F)CSC(=O)C=S < C[C@@H]1OC(=C=S)SC[C@@H]1F
0, 16 ± 3, 57 ± 3

C[Si](C)(C)[C@H]1[C@@H]2[C@H](CC=O)[C@@H]21 < C[Si](C)(C)[C@H]1[C@@H]2/C(=C/CO)[C@@H]21 < C[Si](C)(C)[C@@H]1[C@@H]2[C@H]1[C@@H]2[C@@H]1CO1
0, 63 ± 3, 90 ± 3

[SiH3]C1=NCCNC1 < [SiH2]=C1CNCCN1 < C=NC/C([SiH3])=N\C < C=NCC([SiH3])N=C < [SiH3]C1=N[CH-]C[NH2+]C1
0, 79 ± 2, 80 ± 2, 84 ± 2, 194 ± 2